Easiest reactions found, calculated (gas phase, no zero-point energy; products apart; closed-shell steps only; from a machine-learned potential, ±3 kJ/mol)

Start: C/C(=C\C=S)[C@@H](C)[C@H](N)O
  C/C=C(/C)CC=S.NC=O   activation energy 163 kJ/mol, reaction energy 22 kJ/mol
  C/C(=C\C=S)C(C)C=O.N   activation energy 169 kJ/mol, reaction energy 44 kJ/mol  (loss of ammonia)
  C/C=C(\C)CC=S.NC=O   activation energy 171 kJ/mol, reaction energy 22 kJ/mol
  C/C(=C\C=S)C(C)C=N.O   activation energy 236 kJ/mol, reaction energy 52 kJ/mol  (loss of water)
  CC(=C=CS)[C@@H](C)[C@H](N)O   activation energy 261 kJ/mol, reaction energy 70 kJ/mol  ([1,3] hydrogen shift)

Start: CN[C@@]1(C#CF)C[C@@H]1O
  CNC(C)(C#CF)C=O   activation energy 319 kJ/mol, reaction energy -63 kJ/mol

Start: CC[C@@](O)(OC)[C@H](Cl)Br
  CCC(=O)C(Cl)Br.CO   activation energy 193 kJ/mol, reaction energy 52 kJ/mol  (loss of methanol)
  CC/C(O)=C(/Cl)Br.CO   activation energy 280 kJ/mol, reaction energy 87 kJ/mol  (loss of methanol)
  CCC(=O)OC.ClCBr   activation energy 282 kJ/mol, reaction energy -8 kJ/mol
  C/C=C(\O)C(Cl)Br.CO   activation energy 291 kJ/mol, reaction energy 87 kJ/mol  (loss of methanol)
  C/C=C(\OC)C(Cl)Br.O   activation energy 291 kJ/mol, reaction energy 89 kJ/mol  (loss of water)
  CC.COC(=O)C(Cl)Br   activation energy 381 kJ/mol, reaction energy 14 kJ/mol  (loss of ethane)

Start: CONC(=O)CSC
  CO/N=C(/O)CSC   activation energy 192 kJ/mol, reaction energy 20 kJ/mol  ([1,3] hydrogen shift)
  C=O.CSCC(=N)O   activation energy 214 kJ/mol, reaction energy -70 kJ/mol  (loss of formaldehyde)
  CON/C(O)=C\SC   activation energy 261 kJ/mol, reaction energy 81 kJ/mol  ([1,3] hydrogen shift)
  CON=C=O.CSC   activation energy 340 kJ/mol, reaction energy 116 kJ/mol